Calculated reaction energies (electronic energies, gas phase; reactants and products apart; closed-shell steps only; ±0.7 kcal/mol)

{
  "reactant": "BrC1CNNC1",
  "reactions_kcal_mol": [
    {
      "product": "Br.C1=CNNC1",
      "reaction_energy": 18,
      "type": "loss of hydrogen bromide"
    },
    {
      "product": "BrCC1CNN1",
      "reaction_energy": 19
    }
  ]
}

* * *

{
  "reactant": "C#CN(C)C(O)(C#N)CN",
  "reactions_kcal_mol": [
    {
      "product": "C=C=NC.N#CC(=O)CN",
      "reaction_energy": 1
    }
  ]
}

* * *

{
  "reactant": "CC(=N)C[C@@H](C)[C@H](S)CF",
  "reactions_kcal_mol": [
    {
      "product": "C=C(C)N.C=CC(S)CF",
      "reaction_energy": 30
    },
    {
      "product": "C=C(S)C(C)CC(C)=N.F",
      "reaction_energy": 11,
      "type": "loss of hydrogen fluoride"
    },
    {
      "product": "C/C(N)=C\\[C@@H](C)[C@H](S)CF",
      "reaction_energy": 5,
      "type": "[1,3] hydrogen shift"
    },
    {
      "product": "CC(=N)C/C(C)=C\\CF.S",
      "reaction_energy": 20,
      "type": "loss of hydrogen sulfide"
    },
    {
      "product": "CC(=N)CC(C)/C=C/F.S",
      "reaction_energy": 22,
      "type": "loss of hydrogen sulfide"
    },
    {
      "product": "CCCC(C)=N.FCC=S",
      "reaction_energy": 27
    },
    {
      "product": "C.C[C@@H]1CC(=N)S[C@@H]1CF",
      "reaction_energy": 0,
      "type": "loss of methane"
    },
    {
      "product": "C.C[C@H](CC#N)[C@H](S)CF",
      "reaction_energy": 4,
      "type": "loss of methane"
    },
    {
      "product": "CC#N.CC(C)C(S)CF",
      "reaction_energy": 6
    },
    {
      "product": "C=C=N.CC(C)C(S)CF",
      "reaction_energy": 34
    }
  ]
}

* * *

{
  "reactant": "CC/C=C\\ON.O=C1NC1C=S",
  "reactions_kcal_mol": [
    {
      "product": "CCC[C@@H](ON)OC1=N[C@@H]1C=S",
      "reaction_energy": -14,
      "type": "addition"
    }
  ]
}

* * *

{
  "reactant": "CC1=C=C(Cl)C(=S)N=CC1",
  "reactions_kcal_mol": [
    {
      "product": "C[C@@]1(C#CCl)C[C@@H]1N=C=S",
      "reaction_energy": -4,
      "type": "[3,3] sigmatropic shift"
    },
    {
      "product": "CC1=CC=NC2(S)C(Cl)=C12",
      "reaction_energy": 3
    },
    {
      "product": "CC1=C=C(Cl)C(S)=N[C]C1",
      "reaction_energy": 35,
      "type": "[1,4] hydrogen shift"
    }
  ]
}

* * *

{
  "reactant": "CC1CN[SiH2]1.CN1OC1=C=N",
  "reactions_kcal_mol": [
    {
      "product": "CC1CN[SiH2][N+]2(C)OC2=C1[NH-]",
      "reaction_energy": -42
    }
  ]
}

* * *

{
  "reactant": "CC(O)(Cl)N1C2N=S21.[SiH3]P1CCC1",
  "reactions_kcal_mol": [
    {
      "product": "CC(O)(Cl)/N=C/N(S)[SiH2]P1CCC1",
      "reaction_energy": -59
    }
  ]
}

* * *

{
  "reactant": "C[C@@]1(CN)SC(=S)[C@@H]1/C=C/O",
  "reactions_kcal_mol": [
    {
      "product": "C/C(=C/C=C/O)CN.S=C=S",
      "reaction_energy": 3,
      "type": "retro-[2+2] cycloaddition"
    },
    {
      "product": "C/C(=C\\N)SC(=S)/C=C/CO",
      "reaction_energy": 6
    }
  ]
}